Loss of acetylene, calculated barrier and reaction energy (electronic energies, gas phase; products apart; closed-shell steps only; machine-learned potential, ±0.02 eV)

barrier, reaction energy in eV
- C=CC(C#CN)SC → C#C.CSC=C=CN: 3.02, 1.43
- C=CCC(=O)C(F)=C=O → C#C.C=C(O)C(F)=C=O: 3.17, 2.20
- C=CC/C(C)=C/N → C#C.C=C(C)CN: 3.30, 1.84
- C#CC(O)F → C#C.O=CF: 3.46, 0.25
- C=CCC(CO)OCC → C#C.CCOC(C)CO: 5.10, 1.58
- C=C[C@H]1COCN(C)[C@H]1C → C#C.CC1CCOCN1C: 5.20, 1.63